Easiest computed reactions found for [SiH3]C1CN1, by partner (electronic energies, gas phase; reactants and products apart; closed-shell steps only; ±0.02 eV)

| partner | products | barrier (eV) | reaction energy (eV) |
|---|---|---|---|
| performic acid | O=CO.[O-][NH+]1CC1[SiH3] | 0.63 | -0.55 |
| cyclopentadiene | C1=C[C@H]([SiH2][C@@H]2CN2)CC1 | 1.29 | -1.16 |
| hydrogen fluoride | F[SiH2]C1CN1.[H][H] | 1.43 | -1.24 |
| hydrogen chloride | Cl[SiH2]C1CN1.[H][H] | 1.43 | -0.90 |
| 2-methoxybutadiene | C/C=C(\C[SiH2]C1CN1)OC | 1.46 | -1.31 |
| imidazole | C1=NCN[C@H]1[SiH2][C@@H]1CN1 | 1.70 | 0.01 |
| hydrogen cyanide | C=N[SiH2]C1CN1 | 2.07 | -0.98 |
| methyl vinyl ether | COCC[SiH2]C1CN1 | 2.15 | -1.19 |
| methylamine | C.N[SiH2]C1CN1 | 3.40 | -1.52 |